Calculated barriers (gas phase, electronic energies; relative to separate molecules; from a machine-learned potential)

product, barrier (kcal/mol)

**C=CO.[CH2-][S+](C)C**
C=C[O-].C[S+](C)C	-2.6 ± 0.5
**C=C1O[C@]2(C)N[C@@H]2C1=C**
C=C1[CH-][NH+]=C(C)OC1=C	50.3 ± 2.1
C=C(O)C(=C)C1N=C1C	62.3 ± 0.7
C=C1CN=C(C)OC1=C	63.9 ± 0.6
C=C(O)C(=C)C1NC1=C	69.0 ± 0.6
C=C1C=NC(C)OC1=C	74.8 ± 0.6
C=C(OC(C)=N)C1=CC1	75.2 ± 2.1
C=C1O[C@@]2(C)[C@@H]3N2[C@]13C	81.7 ± 0.6
C#CC(=C)[C@H]1N[C@@]1(C)O	86.7 ± 0.6